[4+2] cycloaddition, calculated (electronic energies, gas phase; relative to separate molecules; from a machine-learned potential)

(barrier, reaction energy; kJ/mol)
- C=NC1=CC1C.C=NSCN=S → C=NSCN1CN=C2[C@@H](C)[C@H]2S1: 4 ± 9, -242 ± 9
- C=CC(=O)O.S=C/N=C1/CN1 → O=C(O)[C@@H]1C[C@@]2(CN2)N=CS1: 27 ± 3, -223 ± 3
- C=C/C(C)=N/N.C=CC1=CB1 → CC1=CCCC(C2=CB2)N1N: 72 ± 3, -120 ± 3
- C=NC1=CC1C.C=NSCN=S → C[C@@H]1C2=NCCN(SCN=S)[C@@H]21: 81 ± 9, -180 ± 9
- C=C(F)C=O.C=NC#CPC → CPC1=C=NCC(F)(C=O)C1: 94 ± 3, -99 ± 3
- CC#COOC.CC=C=C1N=CC1=O → C/C=C1\C2=NC(C2=O)C(C)=C1OOC: 114 ± 4, -174 ± 4
- C=C(C)C#N.O=CCN1C=N1 → CC1=C=NC2N(CC=O)N2C1: 122 ± 4, 15 ± 3
- C=COOOCl.N=C/C(Cl)=C/N → N[C@@H]1C[C@H](OOOCl)NC=C1Cl: 131 ± 4, -131 ± 4
- C=C1C/C1=C/C.O=C1NSC1Br → C[C@@H]1O[C@@]2(CC3=C1C3)NS[C@H]2Br: 134 ± 4, 0 ± 4
- C=C1C/C1=C/C.O=C1NSC1Br → C[C@@H]1C2=C(CO[C@@]13NS[C@@H]3Br)C2: 148 ± 4, 14 ± 4
- CC(=O)N(C)O.Clc1ccco1 → CN(O)[C@@]1(C)O[C@]2(Cl)C=C[C@H]1O2: 168 ± 4, 71 ± 4
- C=C1C/C1=C/C.O=C1NSC1Br → C[C@@H]1C2=C(CO[C@@]13NS[C@H]3Br)C2: 176 ± 4, 11 ± 4